Isomers, calculated energies in kcal/mol (gas phase, electronic energies; best shapes found; machine-learned potential)

C=C/C=N/C(C)(S)C(C)C  0
C=C/C=[NH+]/C(C)([S-])C(C)C  20 ± 1
C=C=CNC(C)(S)C(C)C  23 ± 1

---

C=NCC=C=CCl  0
C=NCCC#CCl  4 ± 1
CN1CC1C#CCl  19 ± 1

---

C=C=C(C)C(C)=O  0
C#C/C(C)=C(/C)O  10 ± 1
C=C=C(C)C(=C)O  12 ± 1

---

O=C=NCOC(=O)Cl  0
O=C=NC1(Cl)OCO1  30 ± 1
N#COC1(Cl)OCO1  55 ± 1

---

O=C1C(Cl)=CCC(=S)C1(F)Br  0
F[C@]12O[C@H](CC1=S)C(Cl)=C2Br  13 ± 1
F[C@@]1(Br)C(=S)C[C@H]2OC1=C2Cl  68 ± 1

---

CSCC(=O)Cl  0
CSC(Cl)C=O  13 ± 1
CS/C=C(/O)Cl  19 ± 1

---

C=C(C)CC(=O)Cl  0
C/C=C/CC(=O)Cl  1 ± 1
CC/C=C\C(=O)Cl  1 ± 1
O=C(Cl)CC1CC1  8 ± 1
O=CC[C@@H]1C[C@@H]1Cl  22 ± 1
O/C(Cl)=C\C1CC1  27 ± 1
O/C(Cl)=C/C1CC1  28 ± 1
O[C@@]1(Cl)C[C@@H]2C[C@@H]21  29 ± 1

---

CC1=CC2(SCCON2C)S1  0
C=C=CC1(S)SCCON1C  21 ± 1
C=C=CC(=S)N(C)OCCS  23 ± 1
C=C=CC(S)(S)N(C)OC=C  39 ± 1
C=C=CC1([S-])SCCO[NH+]1C  42 ± 1

---

CC1=CNC[SiH2]1  0
C/[SiH]=C(/C)C=N  20 ± 1
CC1C=[NH+]C[SiH-]1  38 ± 1
C/N=C\C(C)=[SiH2]  40 ± 1
C=[NH+][CH-]C(C)=[SiH2]  60 ± 2

---

C=CC(C)SNC=O  0
C[C@@H](SC=O)[C@H]1CN1  13 ± 1
C/C=C\CONC=S  48 ± 1
C=CC(C)S/C=[NH+]\[O-]  49 ± 1
C=C[C@@H](C)S[C@@H]1NO1  59 ± 1